Calculated reactions (electronic energies, gas phase; relative to separate molecules; from a machine-learned potential)

CO/[CH:4]=C/C=[CH2:3].ClC/C=C/c1c[cH:1][cH:2]o1>>CO[C@H:4]1C=C[CH2:3][C@@H:1]2C=C(/C=C/CCl)O[C@@H:2]21
formed C1–C3, C2–C4
barrier 32.0 ± 1.1 kcal/mol


CO/[CH:4]=C/C=[CH2:3].[SiH3]/[CH:1]=[CH:2]/CCl>>CO[C@H:4]1C=C[CH2:3][C@@H:1]([SiH3])[C@@H:2]1CCl
formed C1–C3, C2–C4
barrier 21.3 ± 0.8 kcal/mol

CO/[CH:3]=C/C=[CH2:2].ClC/C=C/[SiH3:1]>>CO[CH2:3]/C=C\[CH2:2][SiH2:1]/C=C/CCl
broken Si1–H4; formed Si1–C2, H4–C3
barrier 34.2 ± 0.8 kcal/mol

CO/[CH:3]=C/C=[CH2:2].ClC/C=C/[SiH3:1]>>CO[CH2:3]/C=C/[CH2:2][SiH2:1]/C=C/CCl
broken Si1–H4; formed Si1–C2, H4–C3
barrier 55.6 ± 0.8 kcal/mol


CO/C=C/[CH:4]=[CH2:3].O=C(O)[CH2:2]/C=[CH:1]\CCl>>CO/C=C/[C@H:4]([C@@H:1](/C=[CH:2]/C(=O)O)CCl)[CH3:3]
broken C2–H5; formed C1–C4, H5–C3
barrier 33.0 ± 1.0 kcal/mol

C=C/[CH:3]=[CH:4]/OC.O=C(O)[CH2:2]/C=[CH:1]\CCl>>C=C[CH2:3][C@@H:4](OC)[C@@H:1](/C=[CH:2]/C(=O)O)CCl
broken C2–H5; formed C1–C4, H5–C3
barrier 40.6 ± 1.0 kcal/mol


CO/[CH:1]=[CH:2]/CCl.CO/[CH:4]=C/C=[CH2:3]>>CO[C@@H:1]1[C@@H:2](CCl)[C@@H:4](OC)C=C[CH2:3]1
formed C1–C3, C2–C4
barrier 24.8 ± 0.9 kcal/mol

CO/[CH:1]=[CH:2]/CCl.CO/[CH:4]=C/C=[CH2:3]>>CO[C@@H:1]1[C@@H:2](CCl)[C@H:4](OC)C=C[CH2:3]1
formed C1–C3, C2–C4
barrier 27.4 ± 0.9 kcal/mol


C#C/[CH:1]=[CH:2]/CCl.CO/[CH:4]=C\C=[CH2:3]>>C#C[C@@H:1]1[C@@H:2](CCl)[C@H:4](OC)C=C[CH2:3]1
formed C1–C3, C2–C4
barrier 23.0 ± 0.8 kcal/mol

CO/[CH:4]=C\C=[CH2:3].ClC/C=C/[C:1]#[CH:2]>>CO[CH:4]1C=C[CH2:3][CH:2]=[C:1]1/C=C/CCl
formed C1–C4, C2–C3
barrier 25.8 ± 0.8 kcal/mol

CO/C=C\[CH:4]=[CH2:3].ClC/[CH:1]=C/C#[CH:2]>>CO/C=C\[C@H:4]1[CH:2]=C=C[C@@H:1](CCl)[CH2:3]1
formed C1–C3, C2–C4
barrier 31.7 ± 0.8 kcal/mol


CO/[CH:4]=C\C=[CH2:3].ClC/[CH:1]=[CH:2]/CCl>>CO[C@@H:4]1C=C[CH2:3][C@@H:2](CCl)[C@@H:1]1CCl
formed C1–C4, C2–C3
barrier 28.6 ± 0.8 kcal/mol

C=C/[CH:3]=[CH:4]\OC.ClC/[CH:1]=C/[CH2:2]Cl>>C=C[C@H:3]([C@H:1](/C=[CH:2]/Cl)CCl)[CH2:4]OC
broken C2–H5; formed C1–C3, H5–C4
barrier 41.2 ± 0.8 kcal/mol

C=C/[CH:2]=[CH:3]\OC.ClC/C=C/[CH2:1]Cl>>C=C[CH2:2][C@@H:3](OC)[C@H:1](Cl)/C=C/CCl
broken C1–H4; formed C1–C3, H4–C2
barrier 78.0 ± 0.8 kcal/mol


CO/[CH:4]=C\C=[CH2:3].O=C/[CH:1]=[CH:2]\CCl>>CO[C@H:4]1C=C[CH2:3][C@H:2](CCl)[C@@H:1]1C=O
formed C1–C4, C2–C3
barrier 17.6 ± 0.8 kcal/mol

CO/C=C\[CH:4]=[CH2:3].ClC/[CH:1]=C\C=[O:2]>>CO/C=C\[C@H:4]1[C@H:1](CCl)C=C[O:2][CH2:3]1
formed C1–C4, O2–C3
barrier 26.4 ± 0.8 kcal/mol

CO/C=C\[CH:4]=[CH2:3].ClC/[CH:1]=C\C=[O:2]>>CO/C=C\[C@@H:4]1[C@H:1](CCl)C=C[O:2][CH2:3]1
formed C1–C4, O2–C3
barrier 30.1 ± 0.8 kcal/mol


C=C/[CH:3]=[CH:4]/OC.Cl[CH2:2]C=[CH2:1]>>C=C[CH2:3][CH:4](OC)[CH2:1]/C=[CH:2]/Cl
broken C2–H5; formed C1–C4, H5–C3
barrier 37.9 ± 0.7 kcal/mol

C=[CH:1]CCl.CO/[CH:3]=C/C=[CH2:2]>>C=[C:1](CCl)[CH:3](/C=C\[CH3:2])OC
broken C1–H4; formed C1–C3, H4–C2
barrier 47.4 ± 0.7 kcal/mol

C=C[CH2:1]Cl.CO/[CH:3]=C/C=[CH2:2]>>C=C[C@@H:1](Cl)[C@@H:3](/C=C\[CH3:2])OC
broken C1–H4; formed C1–C3, H4–C2
barrier 48.6 ± 2.1 kcal/mol


CO/C=C/[CH:4]=[CH2:3].Cl[CH2:2]/C=[CH:1]/c1ccncc1>>CO/C=C/[C@@H:4]([C@@H:1](/C=[CH:2]\Cl)c1ccncc1)[CH3:3]
broken C2–H5; formed C1–C4, H5–C3
barrier 31.6 ± 1.1 kcal/mol


CO/[CH:4]=C/C=[CH2:3].S/[CH:1]=[CH:2]/CCl>>CO[C@@H:4]1C=C[CH2:3][C@H:2](CCl)[C@H:1]1S
formed C1–C4, C2–C3
barrier 25.1 ± 0.8 kcal/mol


COC(C=[CH2:4])=[CH2:3].COC/[CH:1]=[CH:2]/CCl>>COC[C@H:1]1[C@H:2](CCl)[CH2:4]C=C(OC)[CH2:3]1
formed C1–C3, C2–C4
barrier 25.6 ± 0.9 kcal/mol

C=C(OC)[CH:3]=[CH2:4].CO[CH2:2]/C=[CH:1]/CCl>>C=C(OC)[CH2:3][CH2:4][CH:1](/C=[CH:2]\OC)CCl
broken C2–H5; formed C1–C4, H5–C3
barrier 33.0 ± 0.9 kcal/mol

C=[CH:4]C(OC)=[CH2:3].COC/[CH:1]=[CH:2]/CCl>>C=[C:4]=C(OC)[CH2:3][CH:1](COC)[CH2:2]CCl
broken C4–H5; formed C1–C3, C2–H5
barrier 41.4 ± 0.9 kcal/mol


CC(=O)N/[CH:1]=[CH:2]/CCl.COC(C=[CH2:4])=[CH2:3]>>COC1=C[CH2:4][C@@H:2](CCl)[C@H:1](NC(C)=O)[CH2:3]1
formed C1–C3, C2–C4
barrier 24.2 ± 1.0 kcal/mol